Lowest calculated barriers found (gas phase, electronic energies; products apart)

Reactant: NCOC1=CC(O)CC(=O)S1
Product: C=N.O=C1CC(O)CC(=O)S1
Barrier: 29.8 ± 0.8 kcal/mol
Reaction energy: 2.4 ± 0.8 kcal/mol

Reactant: NCOC1=CC(O)CC(=O)S1
Product: C=N.O=C1CC(O)C=C(O)S1
Barrier: 39.5 ± 0.8 kcal/mol
Reaction energy: 17.6 ± 0.8 kcal/mol

Reactant: NCOC1=CC(O)CC(=O)S1
Product: C=C=O.NCOC(=S)/C=C\O
Barrier: 48.7 ± 0.8 kcal/mol
Reaction energy: 31.7 ± 0.8 kcal/mol

Reactant: NCOC1=CC(O)CC(=O)S1
Product: NCO/C(S)=C/C(O)C=C=O
Barrier: 53.0 ± 0.8 kcal/mol
Reaction energy: 29.8 ± 0.8 kcal/mol

Reactant: NCOC1=CC(O)CC(=O)S1
Product: NCOc1cccc(=O)s1.O
Barrier: 53.4 ± 0.8 kcal/mol
Reaction energy: -2.9 ± 0.8 kcal/mol

Reactant: NCOC1=CC(O)CC(=O)S1
Product: C=C=O.NCOC(=S)/C=C/O
Barrier: 56.0 ± 0.8 kcal/mol
Reaction energy: 27.7 ± 0.8 kcal/mol

Reactant: NCOC1=CC(O)CC(=O)S1
Product: NCOC(=S)CC(O)C=C=O
Barrier: 60.9 ± 0.8 kcal/mol
Reaction energy: 10.9 ± 0.8 kcal/mol

Reactant: CC(N=[N+]=[N-])c1ccncc1
Product: C/N=C/c1ccncc1.N#N
Barrier: 40.2 ± 2.1 kcal/mol
Reaction energy: -47.8 ± 0.8 kcal/mol

Reactant: CC(N=[N+]=[N-])c1ccncc1
Product: CC(=N)c1ccncc1.N#N
Barrier: 40.5 ± 2.1 kcal/mol
Reaction energy: -55.5 ± 0.8 kcal/mol

Reactant: CC(N=[N+]=[N-])c1ccncc1
Product: C/C=C1/C=CN=CC1N=[N+]=[N-]
Barrier: 42.4 ± 0.8 kcal/mol
Reaction energy: 29.9 ± 0.8 kcal/mol

Reactant: CC(N=[N+]=[N-])c1ccncc1
Product: C=Cc1ccncc1.[N-]=[N+]=N
Barrier: 43.1 ± 0.8 kcal/mol
Reaction energy: 18.3 ± 0.8 kcal/mol

Reactant: CC(N=[N+]=[N-])c1ccncc1
Product: CC1N=NNc2cnccc21
Barrier: 67.8 ± 0.8 kcal/mol
Reaction energy: -7.3 ± 0.8 kcal/mol

Reactant: CC(=O)CC(N)C(=O)NCc1ccccc1
Product: C=C(C)O.N=CC(=O)NCc1ccccc1
Barrier: 53.6 ± 1.1 kcal/mol
Reaction energy: 34.5 ± 1.1 kcal/mol